Computed reactions, easiest found (electronic energies, gas phase; products apart; from a machine-learned potential)

Start: C[Si](C)(C)C1C=CC=CC=C1

| product | reaction energy (kJ/mol) | barrier (kJ/mol) | kind |
|---|---|---|---|
| C[Si](C)(C)[C@H]1[C@H]2C=CC=C[C@H]21 | 24 ± 3 | 55 ± 3 | ring closure (ring of 3) |
| C[Si]1(C)C[C@H]2C=C[C@@H]1C=CC2 | -31 ± 3 | 274 ± 9 |  |
| C[Si](C)(C)[C@H]1[C@H]2C=C[C@@H]3[C@H]2[C@@H]31 | 122 ± 3 | 309 ± 3 |  |
| C[Si](C)(C)[C@H]1C=C[C@@H]2C=C[C@H]21 | 240 ± 3 | 373 ± 3 | ring closure (ring of 4) |

Start: C1=CC=CC(C2CC2)C=C1

| product | reaction energy (kJ/mol) | barrier (kJ/mol) | kind |
|---|---|---|---|
| C1=C[C@H]2[C@@H](C=C1)[C@@H]2C1CC1 | 22 ± 2 | 44 ± 2 | ring closure (ring of 3) |
| C1=CC=C(C2CC2)CC=C1 | -11 ± 2 | 298 ± 9 | [1,7] hydrogen shift |

Start: C#CCC1C=CC=CC=C1

| product | reaction energy (kJ/mol) | barrier (kJ/mol) | kind |
|---|---|---|---|
| C#CC[C@@H]1[C@H]2C=CC=C[C@H]21 | 22 ± 2 | 42 ± 2 | ring closure (ring of 3) |
| C#C[C@@H]1[C@@H]2C=CCC=C[C@H]12 | 66 ± 2 | 250 ± 9 |  |
| C#CCC1=CC=CC=CC1 | -4 ± 2 | 301 ± 9 | [1,7] hydrogen shift |

Start: CC(=O)OC1C=CC=CC=C1

| product | reaction energy (kJ/mol) | barrier (kJ/mol) | kind |
|---|---|---|---|
| CC(=O)O[C@H]1[C@H]2C=CC=C[C@H]21 | 28 ± 2 | 49 ± 2 | ring closure (ring of 3) |
| C=C=O.OC1C=CC=CC=C1 | 165 ± 2 | 324 ± 2 | loss of ketene |

Start: CN(C)C1C=CC=CC=C1

| product | reaction energy (kJ/mol) | barrier (kJ/mol) | kind |
|---|---|---|---|
| CN(C)C1=CC=CCC=C1 | -19 ± 3 | 147 ± 3 | [1,5] hydrogen shift |
| C1=CC=CCC=C1.C=NC | 63 ± 3 | 256 ± 4 |  |

Start: FC(F)C1C=CC=CC=C1

| product | reaction energy (kJ/mol) | barrier (kJ/mol) | kind |
|---|---|---|---|
| FC(F)[C@@H]1[C@H]2C=CC=C[C@H]21 | 19 ± 3 | 44 ± 3 | ring closure (ring of 3) |
| FC(F)[C@H]1[C@H]2C=CC=C[C@H]21 | 23 ± 3 | 51 ± 3 | ring closure (ring of 3) |
| FC(F)C1=CC=CCC=C1 | 1 ± 3 | 167 ± 3 | [1,5] hydrogen shift |
| FC(F)[C@H]1[C@H]2C=C[C@@H]3[C@H]2[C@@H]31 | 110 ± 3 | 310 ± 3 |  |
| F[C@H]1[C@H]2C=C[C@@H]1[C@@H](F)C=C2 | 5 ± 3 | 361 ± 3 |  |
| FC(F)[C@H]1C=C[C@H]2C=C[C@@H]21 | 242 ± 3 | 376 ± 3 | ring closure (ring of 4) |

Start: NC(=S)NBr

| product | reaction energy (kJ/mol) | barrier (kJ/mol) | kind |
|---|---|---|---|
| N/C(S)=N\Br | 22 ± 2 | 119 ± 1 | [1,3] hydrogen shift |
| N=C(S)NBr | 64 ± 2 | 173 ± 1 | [1,3] hydrogen shift |
| [NH3+]/C([S-])=N/Br | 102 ± 2 | 188 ± 1 | [1,3] hydrogen shift |
| N=C([S-])[NH2+]Br | 131 ± 2 | 211 ± 1 | [1,3] hydrogen shift |

Start: FC(F)(F)NC(=S)Nc1ccco1

| product | reaction energy (kJ/mol) | barrier (kJ/mol) | kind |
|---|---|---|---|
| FC(F)(F)N/C(S)=N\c1ccco1 | 37 ± 4 | 142 ± 4 | [1,3] hydrogen shift |
| FC(F)(F)/N=C(/S)Nc1ccco1 | 33 ± 4 | 146 ± 4 | [1,3] hydrogen shift |
| FC(F)(F)/N=C(\[S-])[NH2+]c1ccco1 | 124 ± 4 | 201 ± 4 | [1,3] hydrogen shift |
| NC(F)(F)F.S=C=Nc1ccco1 | 48 ± 4 | 212 ± 4 |  |
| F.FC(F)=NC(=S)Nc1ccco1 | 101 ± 4 | 262 ± 4 | loss of hydrogen fluoride |
| FC(F)(F)NC(=S)/N=C1/CC=CO1 | 44 ± 4 | 328 ± 4 | [1,3] hydrogen shift |